[1,2] shift of a group, calculated (gas phase, no zero-point energy; closed-shell steps only; machine-learned potential)

barrier, reaction energy in kcal/mol
CC/C(S)=N/N(S)Br | CC/C(S)=N/N=[SH]/Br | 14.2 ± 2.1 | -7.7 ± 0.6
NC1(S)COP1C(=O)F | NC1(S)COP1(F)=C=O | 22.0 ± 0.6 | +19.0 ± 0.6
Nc1cc(=O)sn1O | NC1=CC([O-])=S(O)#[N+]1 | 39.9 ± 2.1 | -14.9 ± 0.6
C[C@H]1[C@H](N)SSC[C@]1(C)N | CC1C(N)S(=S)CC1(C)N | 45.1 ± 0.7 | +9.8 ± 0.7
NC(CBr)N=O | N/C=[N+](/[O-])CBr | 49.0 ± 0.4 | +0.8 ± 0.4
C=CCPNO | C=CC[PH](=N)O | 49.4 ± 2.0 | -54.1 ± 0.4
CCC1(C)CCCSS1 | CCC1(C)CCCS1=S | 57.6 ± 2.1 | +14.2 ± 0.6
CC1(O)C(=S)CCP1CO | C=P1(O)CCC(=S)C1(C)O | 64.9 ± 0.7 | +0.1 ± 0.7
CN(C)[C@H]1N[C@H]1[N+](=O)[O-] | CN(C)[C@H]1N[C@H]1ON=O | 65.2 ± 0.6 | +2.8 ± 0.6
O=[N+]([O-])[C@H]1N[C@@H]1CO | O=NO[C@H]1N[C@@H]1CO | 65.6 ± 0.6 | +2.8 ± 0.6